[2+2] cycloaddition, calculated (gas phase, no zero-point energy; relative to separate molecules; closed-shell steps only; from a machine-learned potential)

barrier, reaction energy in kcal/mol
C1=CCC=C1.O=S(=O)(Cl)CO | O=S1(Cl)(CO)OC2C=CCC21 | 57.3 ± 0.9 | 15.4 ± 0.8
CC(=O)O.O=S(=O)(Cl)CF | CC1(O)OS(=O)(Cl)(CF)O1 | 41.4 ± 0.7 | 37.7 ± 0.7
C=P(C)(C)C.O=C(O)CCS(=O)(=O)Cl | CP1(C)(C)CC(O)(CCS(=O)(=O)Cl)O1 | 5.9 ± 1.0 | -19.0 ± 1.0
C=CC=C.O=S(=O)(Cl)Cc1ccccc1 | C=CC1COS1(=O)(Cl)Cc1ccccc1 | 62.5 ± 2.3 | 22.4 ± 1.1
C=CC(=C)C.O=S(=O)(Cl)CCCl | C=C(C)C1COS1(=O)(Cl)CCCl | 63.9 ± 2.2 | 26.4 ± 0.8
C=COC.CS(=O)(=O)Cl | COC1COS1(C)(=O)Cl | 68.5 ± 0.6 | 29.1 ± 0.6